Calculated reaction path (gas phase, no zero-point energy; from a machine-learned potential, ±0.6 kcal/mol)

CO[C@@]1(CCl)C[C@H](C)C1=O → CO[C@@]1(CCl)C(=O)C[C@@H]1C

Start (Å)
C 0.635 -1.997 -1.717
O 0.523 -1.622 -0.352
C -0.341 -0.533 -0.118
C -1.749 -0.718 -0.622
Cl -2.519 -2.150 0.106
C -0.125 -0.065 1.335
C 0.866 1.040 0.862
C 0.759 2.442 1.416
C 0.334 0.800 -0.547
O 0.310 1.446 -1.557
H -0.265 -2.510 -2.060
H 0.829 -1.131 -2.354
H 1.474 -2.683 -1.774
H -2.352 0.147 -0.361
H -1.771 -0.845 -1.701
H -1.035 0.362 1.757
H 0.273 -0.831 1.992
H 1.891 0.666 0.915
H 1.075 2.472 2.458
H 1.383 3.131 0.850
H -0.270 2.799 1.361

Saddle point (Å), 49 kcal/mol above the start
C 0.802 -2.293 -1.217
O 0.361 -1.418 -0.179
C -0.527 -0.458 -0.535
C -1.505 -0.692 -1.626
Cl -2.612 -2.047 -1.196
C -0.171 0.313 1.846
C 0.792 1.019 1.081
C 1.049 2.482 1.297
C -0.527 0.799 0.093
O -1.286 1.762 -0.099
H -0.021 -2.896 -1.594
H 1.259 -1.726 -2.029
H 1.546 -2.937 -0.761
H -2.107 0.203 -1.737
H -1.049 -0.964 -2.574
H -0.929 0.864 2.383
H -0.114 -0.757 1.970
H 1.618 0.422 0.714
H 1.730 2.611 2.138
H 1.499 2.926 0.412
H 0.117 3.002 1.501

Product (Å), 4 kcal/mol from the start
C 0.718 -2.244 -0.742
O -0.205 -1.693 0.178
C -0.478 -0.326 -0.021
C -0.976 0.016 -1.406
Cl -2.295 -1.059 -1.922
C -0.071 0.569 1.950
C 0.666 0.568 0.580
C 0.795 1.958 -0.017
C -1.318 0.124 1.197
O -2.493 0.260 1.374
H 0.274 -2.342 -1.735
H 1.631 -1.646 -0.809
H 0.970 -3.232 -0.369
H -1.363 1.031 -1.429
H -0.182 -0.072 -2.144
H -0.146 1.512 2.486
H 0.281 -0.217 2.615
H 1.624 0.052 0.588
H 1.521 2.540 0.549
H 1.126 1.925 -1.054
H -0.155 2.494 0.020

Changing bonds at start, saddle and product (Å; atoms numbered as listed): C3–C6 1.54, 2.53, 2.20; C7–C9 1.52, 1.66, 2.12; C3–C7 2.21, 2.56, 1.57; C6–C9 2.12, 1.85, 1.52


CC[C@@](Cl)(Br)[C@@H]1BO1 → CC/C(Br)=C\OBCl

Start (Å)
C -2.184 -0.221 0.642
C -0.871 0.481 0.342
C 0.180 -0.354 -0.369
Cl 0.594 -1.796 0.601
Br -0.473 -0.943 -2.116
C 1.436 0.423 -0.670
B 2.800 0.027 -0.141
O 2.130 0.929 0.573
H -2.857 0.467 1.149
H -2.030 -1.082 1.288
H -2.667 -0.557 -0.273
H -1.042 1.359 -0.284
H -0.400 0.827 1.264
H 1.284 1.216 -1.392
H 3.841 -0.517 -0.100

Saddle point (Å), 19 kcal/mol above the start
C -2.056 -0.350 0.711
C -0.911 0.566 0.326
C 0.107 0.027 -0.623
Cl 0.954 -1.631 0.661
Br -0.546 -0.785 -2.182
C 1.419 0.609 -0.784
B 2.376 -0.254 0.101
O 1.962 1.022 0.485
H -2.734 0.178 1.379
H -1.680 -1.230 1.228
H -2.621 -0.673 -0.161
H -1.292 1.450 -0.203
H -0.363 0.925 1.195
H 1.676 1.149 -1.683
H 3.447 -0.744 0.060

Product (Å), -43 kcal/mol from the start
C -2.313 -0.057 0.042
C -1.109 0.879 0.127
C -0.041 0.531 -0.855
Cl 2.999 -1.174 2.711
Br -0.419 0.868 -2.678
C 1.143 -0.011 -0.580
B 2.644 -0.887 1.025
O 1.480 -0.283 0.727
H -3.068 0.235 0.769
H -2.016 -1.084 0.246
H -2.764 -0.022 -0.950
H -1.427 1.907 -0.053
H -0.670 0.836 1.123
H 1.882 -0.256 -1.329
H 3.415 -1.222 0.188

Changing bonds at start, saddle and product (Å; atoms numbered as listed): C3–Cl4 1.79, 2.26, 4.99; C6–B7 1.52, 1.56, 2.37; Cl4–B7 2.96, 2.06, 1.75


CC[C@@]1(F)SC[C@@]1(C)Br → Br.C=C1CSC1(F)CC (loss of hydrogen bromide)

Start (Å)
C 0.579 0.231 -2.300
C 1.334 -0.310 -1.096
C 0.807 0.073 0.271
F 1.726 -0.389 1.186
S 0.423 1.861 0.487
C -1.233 1.090 0.339
C -0.637 -0.274 0.694
C -0.745 -0.576 2.177
Br -1.462 -1.776 -0.265
H 0.503 1.317 -2.251
H -0.421 -0.190 -2.372
H 1.113 -0.028 -3.211
H 1.371 -1.401 -1.122
H 2.365 0.050 -1.117
H -1.607 1.152 -0.679
H -1.966 1.463 1.049
H -1.793 -0.694 2.441
H -0.318 0.248 2.748
H -0.210 -1.487 2.425

Saddle point (Å), 49 kcal/mol above the start
C 0.415 0.135 -2.180
C 1.263 -0.408 -1.045
C 1.006 0.126 0.344
F 1.945 -0.373 1.183
S 0.791 1.997 0.545
C -0.948 1.389 0.358
C -0.316 0.224 0.991
C -0.751 -0.495 2.118
Br -1.920 -2.126 -0.323
H 0.465 1.224 -2.234
H -0.617 -0.198 -2.084
H 0.800 -0.258 -3.118
H 1.112 -1.486 -0.957
H 2.322 -0.222 -1.228
H -1.229 1.290 -0.681
H -1.679 1.907 0.968
H -1.298 -1.288 1.375
H -1.535 -0.037 2.707
H 0.006 -1.038 2.668

Product (Å), 21 kcal/mol from the start
C 0.491 -0.027 -1.931
C 1.438 -0.306 -0.775
C 1.105 0.433 0.503
F 2.024 0.040 1.452
S 0.956 2.263 0.355
C -0.788 1.746 0.634
C -0.313 0.368 1.017
C -0.860 -0.558 1.799
Br -2.350 -2.735 -0.827
H 0.499 1.030 -2.192
H -0.531 -0.317 -1.690
H 0.793 -0.597 -2.807
H 1.435 -1.371 -0.527
H 2.461 -0.039 -1.046
H -1.366 1.784 -0.288
H -1.292 2.295 1.424
H -1.719 -1.777 0.015
H -1.852 -0.430 2.208
H -0.303 -1.441 2.079

Bond lengths, start to saddle to product (Å; atoms in order): C7–Br9 1.96, 3.13, 4.14; C8–H17 1.09, 1.22, 2.32; Br9–H17 2.93, 1.99, 1.42